Easiest reactions found, calculated (gas phase, no zero-point energy; relative to separate molecules; from a machine-learned potential, ±0.8 kcal/mol)

{"reactant": "C=CC(=S)ON.CC(F)C1C=C1", "reactions_kcal_mol": [{"product": "C[C@H](F)[C@H]1[C@H]2CC=C(ON)S[C@H]21", "barrier": 12.9, "reaction_energy": -52.1, "type": "[4+2] cycloaddition"}, {"product": "C=C[C@]1([S-])O[NH2+][C@H]2[C@H]([C@@H](C)F)[C@H]21", "barrier": 21.3, "reaction_energy": -19.9, "type": "[3+2] cycloaddition"}, {"product": "C[C@H](F)C1=C[C@@H]1[C@H](C)C(=S)ON", "barrier": 29.9, "reaction_energy": -27.2, "type": "addition"}, {"product": "CC(F)(C/C=C(\\S)ON)C1C=C1", "barrier": 55.4, "reaction_energy": -11.1, "type": "addition"}]}